Calculated reaction energies (electronic energies, gas phase; closed-shell steps only; machine-learned potential, ±4 kJ/mol)

reactant: C=CC/C=C\c1cccc(CF)c1
product: C=C/C=C\[C@H]1C2=CC(CF)=CC[C@H]21
reaction energy: 248 kJ/mol